Dissociation: 4 computed examples (gas phase, no zero-point energy; products in contact)

(reaction energy, barrier; eV)
- CNC#CSC(N)NC=N → CNC#C[S-].N=C/[NH+]=C/N: 0.37 ± 0.03, 1.19 ± 0.03
- CN(N)SN → CN=[NH2+].N[S-]: 1.55 ± 0.09, 1.73 ± 0.09
- CCC1=C=NC=C(O)C1S → CCC1=C=[N+]=CC(O)=C1.[SH-]: 0.50 ± 0.09, 0.71 ± 0.09
- C=CON(SC)C(C)C → C/[S+]=N/C(C)C.C=C[O-]: 0.74 ± 0.09, 0.90 ± 0.09